Loss of methanol, calculated reaction energy and barrier (electronic energies, gas phase; products apart; closed-shell steps only)

reaction energy, barrier in kcal/mol
COC(C)(C)C(O)(F)F>>C=C(C)C(O)(F)F.CO  19.2 ± 0.6  67.2 ± 0.6
C=C(C#CC(C)O)OC>>C#CC#CC(C)O.CO  30.7 ± 0.4  78.0 ± 0.4
COC(C)(C)PNCN>>C=C(C)PNCN.CO  16.7 ± 0.6  66.7 ± 0.6
COC(=N)CNC(C)=O>>CC(=O)NCC#N.CO  16.5 ± 0.6  66.3 ± 0.6
C=C(OC)C1(CN)CC1>>C#CC1(CN)CC1.CO  34.3 ± 0.6  84.0 ± 0.6
COCC(C)=N>>CC1=NC1.CO  38.1 ± 0.4  83.1 ± 0.5
COC(=N)CNC(C)=O>>CC(=O)NC=C=N.CO  43.3 ± 0.6  79.5 ± 0.6
CC(=O)CCC(=N)CO>>CC(=O)CCC#N.CO  10.8 ± 0.6  99.5 ± 2.1
NC1(CO)CC=CNC1>>CO.N=C1CC=CNC1  23.2 ± 0.6  109.0 ± 0.6
N=C(CO)C1CC1>>CO.N#CC1CC1  11.7 ± 0.5  98.8 ± 2.1
CC#CC/C=C(\C)OC>>C=C=CCC#CC.CO  34.0 ± 0.4  81.6 ± 0.4
COC(=N)Cc1ccccc1>>CO.N#CCc1ccccc1  14.4 ± 0.8  66.4 ± 0.8